Loss of water, calculated barrier and reaction energy (gas phase, no zero-point energy; products apart; closed-shell steps only; from a machine-learned potential)

(barrier, reaction energy; kJ/mol)
- C[C@]1(Cl)[C@H](F)CCN1O → C[C@@]1(Cl)N=CC[C@H]1F.O: 340 ± 3, -97 ± 3
- CN(OO)C(C)(F)S → C=[N+]([O-])C(C)(F)S.O: 74 ± 9, -165 ± 2
- CCC(F)(CC)CCCO → C=CCC(F)(CC)CC.O: 297 ± 3, 49 ± 3
- C[C@H]1CPC(O)(O)[C@]1(C)O → C[C@H]1CPC(=O)[C@]1(C)O.O: 204 ± 3, 30 ± 3
- C[C@H]1N[C@@H]1O → CC1=CN1.O: 370 ± 2, 219 ± 2
- CCC(C)(O)CF → C/C=C(/C)CF.O: 303 ± 2, 68 ± 2
- CC(N)(O)CN=C=O → CC(=N)CN=C=O.O: 239 ± 2, 59 ± 2
- NCC(O)C(=O)NN → N/C=C/C(=O)NN.O: 338 ± 2, 36 ± 2
- C[C@H]1CPC(O)(O)[C@]1(C)O → CC1=C(C)C(O)(O)PC1.O: 304 ± 3, 54 ± 3
- CC(C)NC(O)O → CC(C)/N=C/O.O: 223 ± 2, 28 ± 2